Easiest reactions found, calculated (gas phase, electronic energies; products apart; ±0.3 kcal/mol)

product, barrier, reaction energy (kcal/mol)

From COC(O)=C=C(C)C
COC(=O)C=C(C)C	33.4	-43.7
C=O.CC(C)C#CO	54.5	+25.3
C.CC#CC(=O)OC	66.3	-5.6